[R]C(O)COP(=O)(O)O: calculated barriers against R (electronic energies, gas phase; closed-shell steps only; lowest routes found; ±3 kJ/mol)

R = silyl: O=P(O)(O)OCC(O)[SiH3] → C=C(O)[SiH3].O=P(O)(O)O

barrier, kJ/mol
CSC(O)COP(=O)(O)O → C=C(O)SC.O=P(O)(O)O: 224
CC#CC(O)COP(=O)(O)O → C=C(O)C#CC.O=P(O)(O)O: 228
O=P(O)(O)OCC(O)Cl → C=C(O)Cl.O=P(O)(O)O: 243
O=P(O)(O)OCC(O)[SiH3] → C=C(O)[SiH3].O=P(O)(O)O: 266
O=P(O)(O)OCC(O)CCO → C=C(O)CCO.O=P(O)(O)O: 296
N#CC(O)COP(=O)(O)O → C=C(O)C#N.O=P(O)(O)O: 299